Isomers, calculated energies in eV (gas phase, no zero-point energy; best shapes found; machine-learned potential)

CSC(=O)CNC(C)(N)O < CSC(=O)CC(C)(N)NO < CSC(=O)CC(C)(N)[NH2+][O-]
0.00, 1.33 ± 0.03, 2.05 ± 0.03

---

O=C=NCON=O < O=C=NC[N+](=O)[O-] < O=c1[nH]c[n+]([O-])o1 < O=C=N/C=[N+](\[O-])O < C=NC(=O)ON=O < O=[NH+]/C=N\C(=O)[O-]
0.00, 0.01 ± 0.02, 0.08 ± 0.02, 0.41 ± 0.02, 0.42 ± 0.02, 1.07 ± 0.02

---

CCO[C@@H](N)[C@@H](Cl)CC < CCOCC(N)(Cl)CC < CCO[CH-]C([NH3+])(Cl)CC
0.00, 0.04 ± 0.03, 3.27 ± 0.03

---

CC(=O)CC1C=NN=N1 < CC1(N=[N+]=[N-])CC=CO1 < CC(=O)C/C=C/N=[N+]=[N-] < C[C@@H]1C=C[C@@H](N=[N+]=[N-])O1 < CC(=O)CC=C=NN=N
0.00, 0.31 ± 0.03, 0.37 ± 0.03, 0.49 ± 0.03, 1.47 ± 0.03

---

O=C=NCF < C=NC(=O)F < O=C/N=C/F < N#COCF < OC1=NC1F
0.00, 0.28 ± 0.02, 0.61 ± 0.02, 1.10 ± 0.02, 1.76 ± 0.02

---

O=C=NCOC(F)(F)F < C=NC(=O)OC(F)(F)F < O=C/N=C/OC(F)(F)F < N#COCOC(F)(F)F < OC1=NC1OC(F)(F)F
0.00, 0.35 ± 0.03, 0.58 ± 0.03, 1.13 ± 0.03, 1.80 ± 0.03

---

C[C@@]1(N)CC(=O)[C@@]2(CN2)C1 < CC1(N)CC2=C(C1)ONC2 < C=C1ONCC1CC(C)=N
0.00, 1.52 ± 0.03, 1.68 ± 0.03

---

CC1COCCC1=N < CC1COCC=C1N < C=C(C)/C(N)=C\CO
0.00, 0.16 ± 0.02, 0.65 ± 0.02

---

CN1CC(=O)OC1=O < O=C1COC(=O)CN1 < COC(=O)CN=C=O < COC1=NCC(=O)O1 < COc1c[nH]c(=O)o1 < COC1C=NC(=O)O1 < CO/C(O)=C\N=C=O < COC(=O)C1NC1=O
0.00, 0.45 ± 0.02, 0.64 ± 0.02, 0.91 ± 0.02, 1.25 ± 0.02, 1.40 ± 0.02, 1.82 ± 0.02, 2.10 ± 0.02

---

C=C=C1[C@@H](C)CO[C@@]1(C)C=S < C=C=C(C=C)C(C)(C=S)OC < C=C=C=CCS/C=C(/C)OC
0.00, 1.01 ± 0.03, 1.30 ± 0.03